Calculated reaction energies (gas phase, electronic energies; relative to the pair in contact; from a machine-learned potential, ±0.6 kcal/mol)

CC#[O+].CC(C)(C)[SiH2]Cl

| product | reaction energy (kcal/mol) |
|---|---|
| C/C(Cl)=[O+]/[SiH2]C(C)(C)C | -6.6 |